Calculated reactions, lowest barriers found (electronic energies, gas phase; products apart; from a machine-learned potential)

Start: CCCC(=O)C(=N)F

| product | reaction energy (kJ/mol) | barrier (kJ/mol) | kind |
|---|---|---|---|
| CCCC1(O)N=C1F | 159 ± 2 | 218 ± 2 |  |
| C=C.C=C(O)C(=N)F | 153 ± 2 | 245 ± 2 | loss of ethylene |
| CC/C=C(/O)C(=N)F | 39 ± 2 | 299 ± 2 | [1,3] hydrogen shift |
| C=CC.NC(F)=C=O | 218 ± 2 | 309 ± 2 | loss of propene |
| CCC=C=O.N=CF | 120 ± 2 | 388 ± 2 |  |
| NC1(F)CCCC1=O | -55 ± 2 | 391 ± 2 |  |
| CCCC=O.N#CF | 156 ± 2 | 490 ± 2 |  |

Start: CSCC(=N)C1CC1

| product | reaction energy (kJ/mol) | barrier (kJ/mol) | kind |
|---|---|---|---|
| C=C(N)C1CC1.C=S | 131 ± 2 | 177 ± 2 |  |
| C=CCC(=N)CSC | -17 ± 2 | 273 ± 9 |  |
| CS/C=C(/N)C1CC1 | 19 ± 2 | 279 ± 2 | [1,3] hydrogen shift |
| C/C=C/C(=N)CSC | -33 ± 2 | 282 ± 9 |  |
| CSCC(N)=C1CC1 | 55 ± 2 | 315 ± 2 | [1,3] hydrogen shift |
| C1CC1.CSCC#N | 52 ± 2 | 399 ± 2 |  |
| CSC.N#CC1CC1 | 37 ± 2 | 415 ± 2 |  |